Computed reactions and barriers (gas phase, electronic energies; products in contact)

CC[C@:1](N)([C@@H]1CS1)[Br:2] → CC[C:1](=[NH2+])C1CS1.[Br-:2] (dissociation): broken C1–Br2; barrier 12.7 ± 0.6 kcal/mol, ΔE +5.9 ± 0.6 kcal/mol

CC[C@@](N)(Br)[C@@H:1]1[CH2:2][S:3]1 → CCC(N)(Br)[C:1](=[CH2:2])[SH:3] (rearrangement): broken C1–H4, C2–S3; formed S3–H4; barrier 67.2 ± 2.1 kcal/mol, ΔE +4.0 ± 0.6 kcal/mol